Isomers by computed energy, kcal/mol (gas phase, electronic energies; best shapes found; from a machine-learned potential)

CNCP1CCNO1 < C=CP(CNC)ON < C/C=[P+](/CNC)O[NH-]
0.0, 18.9 ± 0.6, 67.1 ± 2.1

N=C(C(=O)O)[C@H]1C=CC(N)=C[C@H]1F < Nc1ccc(C(NF)C(=O)O)cc1 < N=C1C=CC(C(NF)C(=O)O)=CC1
0.0, 14.2 ± 0.9, 44.6 ± 0.9

NC(=O)NC(CF)C(=O)O < NC(=O)NC(CF)=C(O)O < N[C@]1(O)N[C@H](CF)C(=O)O1 < N=C(O)NC(CF)C(=O)O < NC1=NC(CF)C(O)(O)O1 < N=C1NC(CF)C(O)(O)O1 < N=C([O-])[NH2+]C(CF)C(=O)O < [NH3+]/C([O-])=N/C(CF)C(=O)O
0.0, 18.3 ± 0.7, 18.4 ± 0.7, 19.7 ± 0.7, 23.1 ± 0.7, 25.2 ± 0.7, 34.0 ± 0.7, 35.4 ± 0.7

C=C/C(N)=C(\CC)CSC < C=CC(=N)C(CC)CSC < C/C=C(/N)C1(CSC)CC1 < C/C=C(/CSC)C1(N)CC1 < CC[C@]1(CSC)C(=N)[C@H]1C
0.0, 1.4 ± 0.7, 8.6 ± 0.7, 12.7 ± 0.7, 19.5 ± 0.7

O=CNC(C(=O)O)c1ccccc1 < NC(C(=O)OC=O)c1ccccc1 < O=CN[C@H]1C(=O)O[C@@H]2C=CC=C[C@H]21 < O=C(O)[C@H]1N=CO[C@]12C=CC=CC2
0.0, 16.8 ± 0.9, 34.0 ± 0.9, 35.9 ± 0.9

O=C1NC(F)COS1 < O=C(/[NH+]=C/C[O-])SF < FO[C@]12N[C@H]1COS2
0.0, 81.2 ± 0.8, 119.3 ± 0.6

N#CCNC(F)C(=O)O < N#CCC(NF)C(=O)O < N=C1CC(NF)C(=O)O1 < N#CCC(NF)=C(O)O < N#CCC1N(F)C1(O)O < [NH+]#CCC(NF)C(=O)[O-]
0.0, 38.3 ± 0.6, 40.4 ± 0.6, 53.8 ± 0.6, 71.5 ± 0.6, 99.2 ± 0.7

CC(=O)CNC(CCl)C(=O)O < C=C(O)CNC(CCl)C(=O)O < CC1(O)CNC(CCl)=C(O)O1
0.0, 12.9 ± 0.8, 13.8 ± 0.8

CC/N=C(\F)CC(N)C(C)=O < CCN1C(F)=C[C@H](N)[C@]1(C)O < C=C(O)C(N)/C=C(/F)NCC
0.0, 6.0 ± 0.8, 21.5 ± 0.8

CC(=O)CC(NC(F)F)C(=O)O < CC1=CC(NC(F)F)C(O)(O)O1 < C=C1CC(NC(F)F)C(O)(O)O1 < CC1(O)CC(NC(F)F)=C(O)O1
0.0, 15.5 ± 0.8, 18.9 ± 0.8, 22.1 ± 0.8